Easiest reactions found, calculated (electronic energies, gas phase; relative to separate molecules; products apart, ions in contact; closed-shell steps only)

reaction, barrier, reaction energy (kcal/mol)
C=C(O)N(CC)C(=C)O -> C=C([O-])/[N+](CC)=C(\C)O | 18 ± 1 | 5 ± 1
C=C(O)N(CC)C(=C)O -> C=C(O)NCC.C=C=O | 41 ± 1 | 13 ± 1
C=C(O)N(CC)C(=C)O -> C=C(O)N(CC)C(C)=O | 44 ± 1 | -24 ± 1
C=C(O)N(CC)C(=C)O -> C=C.C=C(O)/N=C(/C)O | 52 ± 1 | 4 ± 1
C=C(O)N(CC)C(=C)O -> C#CN(CC)C(=C)O.O | 84 ± 1 | 34 ± 1
CCO.[N-]=[N+]=NCc1cccs1 -> CCN(O)/N=N\Cc1cccs1 | 92 ± 1 | 30 ± 1
CCC(=S)N(N)C(C)=O -> C/C=C([S-])/[N+](N)=C(/C)O | 32 ± 1 | 28 ± 1
CCC(=S)N(N)C(C)=O -> CCC(=S)N1NC1(C)O | 73 ± 1 | 28 ± 1
CCC(=S)N(N)C(C)=O -> CC1(O)CCC(=S)N1N | 82 ± 1 | -9 ± 1
CCC1(O)CNSC1 -> CCC(O)(C=S)CN | 68 ± 1 | 5 ± 1
CCC1(O)CNSC1 -> CCC1=CSNC1.O | 69 ± 1 | 14 ± 1
CCC1(O)CNSC1 -> CCC1=CNSC1.O | 75 ± 1 | 14 ± 1
CCC1(O)CNSC1 -> C/C=C1\CNSC1.O | 78 ± 1 | 16 ± 1
CCC1(O)CNSC1 -> CCC(=O)CNSC | 82 ± 1 | 5 ± 1
CCC1(O)CNSC1 -> CCC(=O)CSNC | 84 ± 1 | 5 ± 1
CCC1(O)CNSC1 -> CC.O=C1CNSC1 | 91 ± 1 | 17 ± 1
CCCS.c1ccoc1 -> CCCSC1C=CCO1 | 40 ± 1 | -3 ± 1
CCCS.c1ccoc1 -> CCCSC1CC=CO1 | 50 ± 1 | -6 ± 1
CCCS.c1ccoc1 -> CC[C@@H](S)[C@H]1C=CCO1 | 65 ± 1 | -5 ± 1
CCCS.c1ccoc1 -> C[C@@H](CS)[C@@H]1C=CCO1 | 68 ± 1 | -4 ± 1
C=CC(=C)OC.CS(=O)CS -> C=CC(C)(OC)O[S+]([CH2-])CS | 54 ± 1 | 13 ± 1
C=CC(=C)OC.CS(=O)CS -> C=C(CCSCS(C)=O)OC | 56 ± 1 | -18 ± 1
C=CC(=C)OC.CS(=O)CS -> C=CC(CSCS(C)=O)OC | 58 ± 1 | -16 ± 1
C=CC(=C)OC.CS(=O)CS -> C/C=C(\CCS(=O)CS)OC | 60 ± 2 | -22 ± 1
C=CC(=C)OC.CS(=O)CS -> C=C(OC)C(C)O[S+]([CH2-])CS | 62 ± 1 | 12 ± 1
C=CC(=C)OC.CS(=O)CS -> C=C(CCO[S+](C)[CH-]S)OC | 64 ± 1 | 11 ± 1
C1NSNCS1 -> C=NSNCS | 54 ± 1 | 17 ± 1
C1NSNCS1 -> NCSCN=S | 62 ± 1 | 27 ± 2
C1NSNCS1 -> C=N.S=[NH+]C[S-] | 67 ± 1 | 60 ± 2
CC(C)CS -> C=C(C)C.S | 74 ± 1 | 19 ± 1
CC(C)CS -> C=S.CCC | 81 ± 1 | 28 ± 1
CC(C)CS -> C=CC.CS | 88 ± 2 | 25 ± 1
CC(C)CS -> CCC(C)S | 92 ± 1 | 0 ± 1
CC(C)CS -> CC1CC1.S | 95 ± 2 | 28 ± 1
CP(C)CS.Oc1ccccc1 -> CP(C)CSC1(O)C=CCC=C1 | 39 ± 1 | 13 ± 1
CP(C)CS.Oc1ccccc1 -> CP(C)CSC1C=C(O)C=CC1 | 54 ± 2 | 12 ± 1
CP(C)CS.Oc1ccccc1 -> CP(C)CSC1CC=CC=C1O | 56 ± 2 | 8 ± 1
C/C(CC=O)=N/O -> CC1=NOC(O)C1 | 36 ± 1 | -9 ± 1
C/C(CC=O)=N/O -> C[C@@]1(N=O)C[C@@H]1O | 37 ± 1 | 33 ± 1
C/C(CC=O)=N/O -> C/C(CC=O)=[NH+]/[O-] | 55 ± 1 | 11 ± 1
C/C(CC=O)=N/O -> C=C(CC=O)NO | 70 ± 1 | 14 ± 1
C/C(CC=O)=N/O -> C=C1CC(O)N1O | 72 ± 1 | 23 ± 1
C/C(CC=O)=N/O -> C=C(C)N=O.C=O | 76 ± 1 | 44 ± 1
CC(=O)O.OB(O)CS -> C.O=C(O)OB(O)CS | 92 ± 1 | 0 ± 1
FCS.O=[O+][O-] -> O=[S+]CF.[O-]O | 13 ± 1 | -44 ± 2
FCS.O=[O+][O-] -> FC=[SH+].[O-]OO | 26 ± 2 | 17 ± 2